Lowest calculated barriers found (gas phase, no zero-point energy; reactants and products apart; from a machine-learned potential)

Reactant: CSC(=O)CC(F)F.S
Product: CSC(O)(S)CC(F)F
Barrier: 41.0 ± 0.6 kcal/mol
Reaction energy: +2.1 ± 0.7 kcal/mol

Reactant: CSC(=O)CC(F)F.S
Product: CS.O=C(S)CC(F)F
Barrier: 42.8 ± 0.7 kcal/mol
Reaction energy: +5.8 ± 0.6 kcal/mol

Reactant: CSC(=O)CC(F)F.S
Product: CSC(CC(F)F)OS
Barrier: 85.5 ± 2.1 kcal/mol
Reaction energy: +21.2 ± 0.6 kcal/mol